Calculated reactions, lowest barriers found (electronic energies, gas phase; products apart; machine-learned potential)

C[C@@H](O)N1C[C@@H]1C=O
1. C/C(O)=N/C/C=C\O; barrier 181 ± 2 kJ/mol; reaction energy -85 ± 2 kJ/mol
2. CC=O.O=CC1CN1; barrier 196 ± 2 kJ/mol; reaction energy 57 ± 2 kJ/mol  (loss of acetaldehyde)
3. C/C=N/CC(O)C=O; barrier 253 ± 2 kJ/mol; reaction energy -58 ± 2 kJ/mol
4. CC(O)NCC=C=O; barrier 264 ± 9 kJ/mol; reaction energy -32 ± 2 kJ/mol
5. C=CN1CC1C=O.O; barrier 264 ± 2 kJ/mol; reaction energy 76 ± 2 kJ/mol  (loss of water)
6. C/C(O)=N\C/C=C/O; barrier 293 ± 2 kJ/mol; reaction energy -69 ± 2 kJ/mol
7. C.O=CC1CN1C=O; barrier 366 ± 2 kJ/mol; reaction energy 32 ± 2 kJ/mol  (loss of methane)
O=C1CCOCN1CCl
1. C=NCOCCC(=O)Cl; barrier 154 ± 3 kJ/mol; reaction energy 96 ± 3 kJ/mol
2. C=CC(=O)N(CO)CCl; barrier 301 ± 3 kJ/mol; reaction energy 40 ± 3 kJ/mol
3. O=CCCO/C=N/CCl; barrier 332 ± 3 kJ/mol; reaction energy 94 ± 3 kJ/mol
4. O=C=CCOCNCCl; barrier 347 ± 3 kJ/mol; reaction energy 140 ± 3 kJ/mol
5. O=CCCOC/N=C\Cl; barrier 379 ± 3 kJ/mol; reaction energy 125 ± 3 kJ/mol
6. O[C@@]12CCO[C@@H]1N2CCl; barrier 457 ± 3 kJ/mol; reaction energy 150 ± 3 kJ/mol